Computed reactions, easiest found (gas phase, no zero-point energy; products apart, ions in contact; closed-shell steps only; ±3 kJ/mol)

{
  "reactant": "C=CC([Se]C)S(C)(=O)=O",
  "reactions_kj_mol": [
    {
      "product": "C=CC([Se]C)=S(C)(=O)O",
      "barrier": 247,
      "reaction_energy": 170,
      "type": "[1,3] hydrogen shift"
    },
    {
      "product": "C=CC([Se]C)S(=C)(=O)O",
      "barrier": 273,
      "reaction_energy": 198,
      "type": "[1,3] hydrogen shift"
    },
    {
      "product": "C=CC1[Se]CS1(C)(=O)O",
      "barrier": 326,
      "reaction_energy": 265
    },
    {
      "product": "C/C=C(\\[Se]C)S(C)(=O)=O",
      "barrier": 346,
      "reaction_energy": -13,
      "type": "[1,3] hydrogen shift"
    }
  ]
}
{
  "reactant": "C=CC(CN)[Se]C",
  "reactions_kj_mol": [
    {
      "product": "C/C=C\\[Se]C.C=N",
      "barrier": 216,
      "reaction_energy": 95
    },
    {
      "product": "C/C=C/[Se]C.C=N",
      "barrier": 218,
      "reaction_energy": 97
    },
    {
      "product": "C=CC(=C)[Se]C.N",
      "barrier": 288,
      "reaction_energy": 54,
      "type": "loss of ammonia"
    },
    {
      "product": "C[Se][C@H]1CN[C@H]1C",
      "barrier": 326,
      "reaction_energy": 35
    },
    {
      "product": "NCC1CCC[Se]1",
      "barrier": 377,
      "reaction_energy": -83
    }
  ]
}
{
  "reactant": "C=CC(Cc1ccccc1)[Se]C",
  "reactions_kj_mol": [
    {
      "product": "C[Se][C@H]1CC2=C[C@H]3C=C[C@@H]2[C@@H]1C3",
      "barrier": 235,
      "reaction_energy": 125
    },
    {
      "product": "C=C[C@H]1CC2=C[C@@H](C=CC2)C[Se]1",
      "barrier": 388,
      "reaction_energy": 156
    }
  ]
}
{
  "reactant": "C/C(=N\\[OH2+])c1ccc(Cl)cc1",
  "reactions_kj_mol": [
    {
      "product": "C/C(=[NH+]\\O)c1ccc(Cl)cc1",
      "barrier": 120,
      "reaction_energy": -123,
      "type": "[1,2] hydrogen shift"
    },
    {
      "product": "C.O[N+]#Cc1ccc(Cl)cc1",
      "barrier": 211,
      "reaction_energy": 67,
      "type": "loss of methane"
    }
  ]
}